Computed reactions, easiest found (gas phase, no zero-point energy; relative to separate molecules; closed-shell steps only; from a machine-learned potential, ±1.5 kJ/mol)

Start: CCO.O/C=C\CCO

| product | barrier (kJ/mol) | reaction energy (kJ/mol) | kind |
|---|---|---|---|
| CCOC(O)CCCO | 223 | -79 | addition |
| CCOC(CO)CCO | 264 | -48 | addition |

Start: CCO.O/C=C/CO

| product | barrier (kJ/mol) | reaction energy (kJ/mol) | kind |
|---|---|---|---|
| CCOC(CO)CO | 259 | -66 | addition |